Calculated reactions, lowest barriers found (gas phase, electronic energies; reactants and products apart; closed-shell steps only; machine-learned potential)

Reactions of CP(C)C(C)(N)CS

| product | barrier (kcal/mol) | reaction energy (kcal/mol) | kind |
|---|---|---|---|
| C/C(=C\S)P(C)C.N | 66.3 ± 0.6 | 11.8 ± 0.6 | loss of ammonia |
| C=C(CS)P(C)C.N | 71.5 ± 0.6 | 16.3 ± 0.6 | loss of ammonia |
| C=S.CC(N)P(C)C | 73.4 ± 0.7 | 28.6 ± 0.6 |  |
| CC(=N)P(C)C.CS | 85.2 ± 2.1 | 17.0 ± 0.6 | loss of methanethiol |

Reactions of CC#CN(F)CC1CC1

| product | barrier (kcal/mol) | reaction energy (kcal/mol) | kind |
|---|---|---|---|
| CC1=C(F)N1CC1CC1 | 40.4 ± 2.2 | -6.8 ± 0.6 |  |
| CC#C/N=C/C1CC1.F | 40.7 ± 0.6 | -42.2 ± 0.6 | loss of hydrogen fluoride |
| C=C1CC1.CC=C=NF | 55.6 ± 0.6 | 18.9 ± 0.6 |  |
| CC1[C]N(F)CC12CC2 | 61.1 ± 0.6 | -7.3 ± 0.6 |  |
| C=CCCC(C)=C=NF | 62.1 ± 0.8 | -24.2 ± 0.6 |  |

Reactions of C=CC(=C=O)CN(C)C

| product | barrier (kcal/mol) | reaction energy (kcal/mol) | kind |
|---|---|---|---|
| CN(C)CC1=CCC1=O | 29.9 ± 0.6 | 1.0 ± 0.6 | ring closure (ring of 4) |
| C=C/C(=C\[O-])C[N+](=C)C | 38.8 ± 0.6 | 26.4 ± 0.6 | [1,5] hydrogen shift |
| C/C=C1/C(=O)C1N(C)C | 69.5 ± 2.1 | 28.6 ± 0.7 |  |

Reactions of C=N[C@@]1(F)[C@H](C)[C@@H]1N

| product | barrier (kcal/mol) | reaction energy (kcal/mol) | kind |
|---|---|---|---|
| C/N=C(\F)C(C)C=N | 42.0 ± 0.6 | -20.7 ± 0.6 |  |
| C=CC(N)/C(F)=N/C | 49.8 ± 0.6 | -13.8 ± 0.6 |  |
| C/C=C(N)/C(F)=N\C | 54.0 ± 2.1 | -18.8 ± 0.6 |  |

Reactions of O[C@@H]1C[C@]12CC2=S

| product | barrier (kcal/mol) | reaction energy (kcal/mol) | kind |
|---|---|---|---|
| O=CCC1=C(S)C1 | 28.8 ± 0.5 | -8.7 ± 0.5 |  |
| CC(=C=S)CC=O | 30.9 ± 0.5 | -37.5 ± 0.5 |  |
| C=C1S[C@@]12C[C@H]2O | 34.2 ± 2.1 | -7.5 ± 0.5 | [1,3] shift of a group |

Reactions of FC/C=N/C=S.NCNSCCl

| product | barrier (kcal/mol) | reaction energy (kcal/mol) | kind |
|---|---|---|---|
| NCNS[C@@H](Cl)[C@@H](CF)/N=C\S | 39.7 ± 0.8 | -20.2 ± 0.8 | addition |
| NCNS[C@@H](Cl)[C@H](CF)/N=C\S | 44.5 ± 0.8 | -20.9 ± 0.8 | addition |
| N[C@@H](NSCCl)[C@@H](CF)/N=C\S | 45.2 ± 0.9 | -25.0 ± 0.8 | addition |